Loss of propene: 11 computed examples (gas phase, electronic energies; products apart; closed-shell steps only)

(reaction energy, barrier; kJ/mol)
C=CC[NH2+][BH2-]C>>C=CC.CBN  -94 ± 2  325 ± 2
C#CS/C=C(\C)CC=C>>C#CSC#CC.C=CC  +161 ± 3  288 ± 3
C=C(C)C(C)CC#N>>C/C=C/C#N.C=CC  +101 ± 2  448 ± 2
CN/C=C/B(O)C(C)C>>C=CC.CN/C=C/BO  +123 ± 3  251 ± 3
C=C(C)C(C)(N)SCC>>C=CC.CCSC(C)=N  +58 ± 3  400 ± 9
C=C(COC)OCCC>>C=CC.COCC(C)=O  +20 ± 2  206 ± 2
C#CC(CCC)N(C)C>>C=C=CN(C)C.C=CC  +90 ± 3  254 ± 3
C=CCC(CC)CO>>C=CC.CC/C=C\O  +80 ± 1  249 ± 2
CC(C)OC1CNC1>>C=CC.OC1CNC1  +79 ± 2  292 ± 2
C=C(C)OCC#CC>>C=CC.CC#CC=O  +49 ± 1  422 ± 2
CC(C)=C(C)CC(C)C>>C=C(C)C(C)C.C=CC  +104 ± 2  253 ± 2